Calculated reaction path (electronic energies, gas phase; ±2 kJ/mol)

CC[C@H]1[C@H](C)[C@@]1(N)Cl → CC[C@@H]1C(=N)[C@H]1C.Cl (loss of hydrogen chloride)

Start (Å)
C 2.025 1.596 -0.790
C 0.524 1.558 -0.538
C 0.116 0.342 0.249
C -1.282 -0.232 0.151
C -2.023 -0.722 1.363
C -0.113 -0.994 -0.396
N 0.329 -2.148 0.284
Cl 0.002 -1.070 -2.191
H 2.578 1.606 0.149
H 2.307 2.482 -1.356
H 2.336 0.718 -1.357
H -0.010 1.568 -1.487
H 0.212 2.451 0.010
H 0.581 0.246 1.224
H -1.890 0.236 -0.612
H -2.554 0.101 1.842
H -1.336 -1.159 2.084
H -2.758 -1.481 1.094
H -0.191 -2.965 -0.005
H 1.311 -2.318 0.119

Saddle point (Å), 150 kJ/mol above the start
C 2.129 1.379 -0.651
C 0.622 1.454 -0.463
C 0.120 0.413 0.521
C -1.289 -0.210 0.340
C -2.091 -0.626 1.549
C -0.077 -0.933 0.026
N 0.451 -2.042 -0.316
Cl -0.768 -1.104 -2.760
H 2.659 1.477 0.297
H 2.473 2.170 -1.313
H 2.408 0.429 -1.108
H 0.120 1.285 -1.416
H 0.327 2.434 -0.087
H 0.474 0.498 1.544
H -1.831 0.116 -0.538
H -2.651 0.227 1.927
H -1.447 -0.993 2.347
H -2.795 -1.412 1.286
H -0.125 -2.644 -0.905
H 1.451 -2.101 -0.439

Product (Å), +80 kJ/mol from the start
C 2.323 1.643 -0.252
C 0.801 1.637 -0.272
C 0.224 0.460 0.476
C -1.173 -0.103 0.092
C -2.104 -0.619 1.159
C 0.055 -0.826 -0.208
N 0.515 -1.885 -0.720
Cl -1.996 -3.343 -1.666
H 2.700 1.680 0.771
H 2.721 2.503 -0.788
H 2.720 0.742 -0.721
H 0.446 1.604 -1.304
H 0.415 2.561 0.166
H 0.464 0.407 1.534
H -1.642 0.400 -0.747
H -2.664 0.198 1.611
H -1.543 -1.126 1.943
H -2.806 -1.336 0.735
H -0.823 -2.843 -1.320
H 1.529 -1.938 -0.653

Changing bonds at start, saddle and product (Å; atoms numbered as listed): C6-Cl8 1.80, 2.88, 3.56; N7-H19 1.01, 1.02, 1.75; Cl8-H19 2.90, 2.50, 1.32


N#CC(CO)OP(=O)(O)O → N#CC1COP(O)(O)(O)O1

Start (Å)
O -0.548 1.556 0.926
C -0.591 1.472 -0.482
C -0.769 0.020 -0.925
O 0.377 -0.782 -0.645
P 0.890 -1.002 0.836
O 1.738 0.064 1.367
O -0.405 -1.312 1.679
O 1.570 -2.401 0.685
C -0.988 -0.042 -2.375
N -1.186 -0.034 -3.513
H 0.375 1.465 1.202
H 0.313 1.876 -0.940
H -1.450 2.042 -0.831
H -1.637 -0.407 -0.420
H -0.795 -0.491 2.004
H 2.429 -2.420 1.116

Saddle point (Å), 102 kJ/mol above the start
O -0.377 1.142 0.922
C -0.635 1.380 -0.419
C -0.863 0.001 -1.042
O 0.194 -0.869 -0.612
P 0.692 -0.874 0.879
O 1.710 0.200 1.286
O -0.450 -1.220 1.884
O 1.502 -2.214 0.870
C -0.855 0.021 -2.505
N -0.876 0.101 -3.658
H 0.968 1.000 1.211
H 0.206 1.860 -0.931
H -1.526 1.992 -0.577
H -1.808 -0.416 -0.694
H -0.987 -0.414 1.976
H 2.426 -2.082 1.096

Product (Å), +38 kJ/mol from the start
O -0.481 0.800 0.828
C -0.778 1.209 -0.478
C -0.940 -0.118 -1.212
O 0.014 -0.979 -0.625
P 0.549 -0.602 0.852
O 1.839 0.325 1.027
O -0.180 -1.037 2.202
O 1.422 -1.955 0.787
C -0.688 -0.008 -2.652
N -0.522 0.136 -3.785
H 1.571 1.238 1.165
H 0.041 1.785 -0.922
H -1.688 1.803 -0.490
H -1.936 -0.532 -1.056
H -0.834 -0.379 2.452
H 1.930 -2.080 1.590

Changing bonds at start, saddle and product (Å; atoms numbered as listed): O1-H11 0.97, 1.38, 2.12; O1-P5 2.94, 2.28, 1.74; O6-H11 1.96, 1.09, 0.96


O=NC1=NN(S)C1 → C=C(N=O)/N=N/S (ring opening)

Start (Å)
O -2.649 -1.526 0.006
N -2.435 -0.354 -0.282
C -1.085 -0.017 -0.154
N -0.594 1.178 -0.343
N 0.665 0.769 0.158
S 2.040 1.226 -0.737
C 0.204 -0.652 0.258
H 2.664 1.851 0.270
H 0.659 -1.295 -0.490
H 0.282 -1.077 1.254

Saddle point (Å), 89 kJ/mol above the start
O -2.973 -0.538 -0.359
N -2.348 0.176 0.415
C -0.958 0.045 0.262
N -0.120 0.848 0.911
N 0.907 0.795 0.056
S 2.402 0.778 0.874
C -0.198 -0.741 -0.654
H 3.096 1.197 -0.192
H 0.569 -1.380 -0.243
H -0.563 -0.993 -1.642

Product (Å), -40 kJ/mol from the start
O -2.987 -0.175 -0.381
N -2.146 0.134 0.432
C -0.786 -0.155 0.004
N 0.138 0.484 0.864
N 1.223 0.737 0.300
S 2.353 1.425 1.388
C -0.493 -1.039 -0.953
H 3.277 1.585 0.437
H 0.533 -1.292 -1.170
H -1.296 -1.517 -1.492

Bond lengths, start to saddle to product (Å; atoms in order): N5-C7 1.50, 2.02, 2.77